CS(=O)(=O)CBr with 6 partners: lowest calculated barriers found (gas phase, electronic energies; reactants and products apart; closed-shell steps only; ±0.6 kcal/mol)

| partner | products | barrier (kcal/mol) | reaction energy (kcal/mol) |
|---|---|---|---|
| dimethylborane | CB(C)O[SH](C)(=O)CBr | 26.2 | 8.6 |
| phosphaethene | CPOS(C)(=O)=CBr | 36.2 | 9.8 |
| methyl vinyl ether | C=S(=O)(CBr)OC(C)OC | 47.4 | 25.3 |
| isoprene | C/C=C(/C)CC(Br)S(C)(=O)=O | 49.6 | -24.1 |
| hydroxylamine | CS(=O)(O)(CBr)NO | 51.6 | 43.6 |
| formonitrile oxide | C#N.CS1(=O)(CBr)OO1 | 64.7 | 51.8 |